Addition: 6 computed examples (electronic energies, gas phase; relative to the pair in contact; closed-shell steps only; machine-learned potential, ±0.6 kcal/mol)

(reaction energy; kcal/mol)
O=CCCl.[C-]#N → N#CC([O-])CCl: -5
C=[NH2+].c1coc(-c2cccs2)c1 → NCC1C=CO/C1=C1/C=CC=[S+]1: -4
FCc1ccco1.[OH-] → OC1(CF)C=C[CH-]O1: 3
C#Cc1ccco1.[C-]#N → N#C/C=[C-]\c1ccco1: -11
C=[O+]C.c1coc(-c2ccncc2)c1 → C=[O+]CC1(c2ccco2)C=CN=CC1: 21
C=O.C=[O+]C → C=[O+]CCO: -14